Easiest reactions found, calculated (electronic energies, gas phase; products apart; machine-learned potential)

C/C(NN)=C(/N)C(F)Cl

| product | barrier (kJ/mol) | reaction energy (kJ/mol) |
|---|---|---|
| C/C([NH2+]N)=C(/[NH-])C(F)Cl | 160 ± 3 | +135 ± 3 |
| CC(=N)C(=N)C(F)Cl.N | 184 ± 3 | -63 ± 3 |

[NH+]#CC[N+](=O)[O-]

| product | barrier (kJ/mol) | reaction energy (kJ/mol) |
|---|---|---|
| N#CC[N+](=O)O | 136 ± 2 | +30 ± 2 |
| [NH+]#CCON=O | 162 ± 9 | -35 ± 2 |
| N=C=C[N+](=O)O | 189 ± 2 | -20 ± 2 |

CN[C@H]1S[C@@]1(C)SN

| product | barrier (kJ/mol) | reaction energy (kJ/mol) |
|---|---|---|
| C/[NH+]=C/C(C)([S-])SN | 93 ± 2 | +39 ± 2 |
| CN[C@H]1SC[C@H]1SN | 355 ± 9 | +18 ± 2 |

CSN(C)C(N)(O)CPO

| product | barrier (kJ/mol) | reaction energy (kJ/mol) |
|---|---|---|
| CNSC.NC(=O)CPO | 146 ± 3 | -9 ± 3 |
| CSN(C)C(=O)CPO.N | 158 ± 3 | -21 ± 3 |
| CSN(C)C(=N)CPO.O | 206 ± 3 | +24 ± 3 |
| CNSC.N=C(O)CPO | 224 ± 3 | +50 ± 3 |
| C=S.CNC(N)(O)CPO | 231 ± 3 | +71 ± 3 |
| CSN(C)C(N)(O)C=P.O | 265 ± 3 | +142 ± 3 |

CCC1(C)OC(=O)S1

| product | barrier (kJ/mol) | reaction energy (kJ/mol) |
|---|---|---|
| CCC(C)=S.O=C=O | 136 ± 2 | -24 ± 2 |
| CCC(C)=O.O=C=S | 142 ± 2 | -17 ± 2 |

C=C(N)C(=S)C(O)S

| product | barrier (kJ/mol) | reaction energy (kJ/mol) |
|---|---|---|
| C[C@]1(N)S[C@@H](O)C1=S | 128 ± 2 | -16 ± 2 |
| C=C(N)C(=S)C=S.O | 150 ± 2 | +58 ± 2 |
| C=C(N)C(=S)C=O.S | 215 ± 2 | +55 ± 2 |

C=C/C=C(\C)C(=O)N=C

| product | barrier (kJ/mol) | reaction energy (kJ/mol) |
|---|---|---|
| C=NC(=O)C(=C)/C=C\C | 166 ± 3 | +17 ± 3 |
| C#N.C=CCC(C)=C=O | 252 ± 3 | +85 ± 3 |
| C=C=CC=C.CN=C=O | 271 ± 3 | +107 ± 3 |

C=CC(OC(C)=N)C1CCC1

| product | barrier (kJ/mol) | reaction energy (kJ/mol) |
|---|---|---|
| CC(=O)NC/C=C/C1CCC1 | 157 ± 3 | -67 ± 3 |
| CC1=N[C@H](C)[C@@H](C2CCC2)O1 | 230 ± 3 | -83 ± 3 |
| C=C=CC1CCC1.CC(=N)O | 325 ± 3 | +105 ± 3 |
| C=C[C@H]1O[C@]2(C)CCC[C@H]1N2 | 352 ± 9 | -101 ± 3 |
| C.C=CC(OC#N)C1CCC1 | 450 ± 3 | +98 ± 3 |